[1,5] shift of a group: 10 computed examples (gas phase, electronic energies; closed-shell steps only)

barrier in kJ/mol
- CC1=CC(F)=CC1Cl → CC1(Cl)C=CC(F)=C1: 121 ± 2
- O=C/C(C(=O)O)=C(\F)OCO → O=C/C(C(=O)F)=C(\O)OCO: 139 ± 3
- CC1([SiH3])C=CC=C1Br → CC1(Br)C=CC=C1[SiH3]: 201 ± 2
- C#C/N=C(\F)C1(Cl)CCN1 → F/C(N=C=CCl)=C1\CCN1: 203 ± 3
- O=CN=C=C1CCS1 → C1#C/N=C\OSCC1: 234 ± 9
- COC1=C(CO)CC=N1 → C=C1CC(O)N=C1OC: 285 ± 3
- FCc1cnco1 → C=C1C=NC(F)O1: 334 ± 2
- FC(F)(F)c1cnco1 → FC(F)=C1C=NC(F)O1: 378 ± 3
- COC(=O)c1cnco1 → COC1N=CC(=C=O)O1: 403 ± 3
- CC(=O)c1cnco1 → CC1N=CC(=C=O)O1: 440 ± 2